Calculated reactions, lowest barriers found (electronic energies, gas phase; reactants and products apart; closed-shell steps only)

From CC(C)(C)C1(C)NCN1O

| product | barrier (kcal/mol) | reaction energy (kcal/mol) |
|---|---|---|
| C=NO.CC(=N)C(C)(C)C | 51.7 ± 2.1 | -0.9 ± 0.7 |
| C/C(=N\O)C(C)(C)C.C=N | 62.5 ± 0.7 | 0.4 ± 0.7 |
| CC(C)(C)C1(C)N=CN1.O | 63.6 ± 0.7 | -28.5 ± 0.7 |
| C=C(N(O)CN)C(C)(C)C | 68.5 ± 0.7 | -2.7 ± 0.7 |

* * *

From ON(/C=C/S)CN[SiH3]

| product | barrier (kcal/mol) | reaction energy (kcal/mol) |
|---|---|---|
| C=N[SiH3].O/N=C/CS | 44.3 ± 0.6 | 12.5 ± 0.6 |
| C=N[SiH3].O/N=C\CS | 47.2 ± 0.6 | 12.8 ± 0.6 |
| ON(CC=S)CN[SiH3] | 60.0 ± 0.6 | 1.1 ± 0.6 |
| O.[SiH3]NCN=C=CS | 70.0 ± 0.6 | -15.1 ± 0.6 |

* * *

From C[C@H]1CC[C@@H](C)C(=O)S1

| product | barrier (kcal/mol) | reaction energy (kcal/mol) |
|---|---|---|
| C=CCCC(C)C(O)=S | 56.2 ± 0.6 | 21.7 ± 0.6 |
| CC(=S)CCC(C)C=O | 64.0 ± 0.6 | 24.1 ± 0.6 |
| C/C=C/CC(C)C(O)=S | 68.4 ± 0.6 | 19.5 ± 0.6 |
| C/C=C\CC(C)C(O)=S | 73.5 ± 0.6 | 19.8 ± 0.6 |

* * *

From CPC(S)CCN

| product | barrier (kcal/mol) | reaction energy (kcal/mol) |
|---|---|---|
| C[PH2]1SC1CCN | 35.8 ± 0.5 | 22.3 ± 0.5 |
| C/P=C/CCN.S | 57.7 ± 0.5 | 20.6 ± 0.5 |
| C/P=C\CCN.S | 62.6 ± 0.5 | 19.4 ± 0.5 |
| CPNCCCS | 64.5 ± 0.5 | -2.9 ± 0.5 |
| C=CC(S)PC.N | 68.1 ± 0.5 | 14.6 ± 0.5 |
| CP/C=C\CN.S | 69.5 ± 0.5 | 22.4 ± 0.5 |
| CP/C=C/CN.S | 71.3 ± 2.1 | 20.5 ± 0.5 |
| CC(CCN)PS | 72.0 ± 0.5 | -10.4 ± 0.5 |
| CCN.CPC=S | 80.9 ± 0.5 | 21.1 ± 0.5 |
| C=N.CPC(C)S | 108.5 ± 0.5 | 21.4 ± 0.5 |

* * *

From C#CC(C)(C=S)CCC

| product | barrier (kcal/mol) | reaction energy (kcal/mol) |
|---|---|---|
| C=C=C(C)C=S.C=CC | 52.8 ± 0.6 | 15.2 ± 0.6 |
| C#CC(=C)CCC.C=S | 68.0 ± 0.6 | 25.7 ± 0.6 |
| C=C1CCCC1(C)C=S | 77.7 ± 0.6 | -31.3 ± 0.6 |

* * *

From CC(=C=O)N=O.N#CC1=NNS1

| product | barrier (kcal/mol) | reaction energy (kcal/mol) |
|---|---|---|
| C/C(N=O)=C(/O)N1N=C(C#N)S1 | 33.6 ± 0.8 | -21.5 ± 0.9 |
| CC12N=C(C3=NNS3)ON1C2=O | 37.5 ± 0.8 | -9.4 ± 0.8 |
| C=C(N=O)C(=O)N1NSC1C#N | 44.3 ± 2.2 | -9.7 ± 0.8 |

* * *

From CN1CCC=NC1Cl

| product | barrier (kcal/mol) | reaction energy (kcal/mol) |
|---|---|---|
| CN1C=NC=CC1.Cl | 20.9 ± 0.6 | 11.2 ± 0.6 |
| C=C/N=C/Cl.C=NC | 57.1 ± 0.6 | 41.1 ± 0.6 |
| CN1C=NCCC1Cl | 65.5 ± 0.6 | -8.4 ± 0.6 |
| C=NCCC/N=C/Cl | 66.4 ± 0.6 | 17.1 ± 0.6 |
| Cl[C@H]1N[C@@H]2CCN1C2 | 101.3 ± 0.6 | 0.6 ± 0.6 |

* * *

From C=C(O)C(C)(CC)COC

| product | barrier (kcal/mol) | reaction energy (kcal/mol) |
|---|---|---|
| CCC(C)(COC)C(C)=O | 57.5 ± 0.4 | -11.2 ± 0.4 |
| C.C=C(O)C(C)(C=O)CC | 104.8 ± 0.4 | -1.0 ± 0.4 |

* * *

From OC(Cl)(Cl)C1CC1

| product | barrier (kcal/mol) | reaction energy (kcal/mol) |
|---|---|---|
| Cl.O=C(Cl)C1CC1 | 30.6 ± 0.5 | -2.6 ± 0.5 |
| Cl.OC(Cl)=C1CC1 | 51.6 ± 0.5 | 30.2 ± 0.5 |
| CCC(Cl)C(=O)Cl | 57.1 ± 0.5 | -21.9 ± 0.5 |
| O[C@]1(Cl)CC[C@@H]1Cl | 57.3 ± 0.5 | -7.3 ± 0.5 |

* * *

From CON=C=N.O=c1so/c(=N\O)s1

| product | barrier (kcal/mol) | reaction energy (kcal/mol) |
|---|---|---|
| CO/N=C(/N)C1(N=O)OSC(=O)S1 | 32.5 ± 0.9 | -16.9 ± 0.9 |

* * *

From CNOCOC(O)CS

| product | barrier (kcal/mol) | reaction energy (kcal/mol) |
|---|---|---|
| CNOCO.O=CCS | 50.3 ± 0.6 | 13.6 ± 0.6 |
| C=N.OCOC(O)CS | 58.5 ± 0.6 | -16.0 ± 0.6 |
| C[NH+]([O-])COC(O)CS | 65.4 ± 2.1 | 10.0 ± 0.6 |
| CNOCO/C=C/S.O | 65.4 ± 0.7 | 22.9 ± 0.6 |

* * *

From CC(=O)/[NH+]=C/CF

| product | barrier (kcal/mol) | reaction energy (kcal/mol) |
|---|---|---|
| CC(=[OH+])/N=C/CF | 45.4 ± 0.5 | 12.6 ± 0.5 |